Calculated relative energies of isomers, kJ/mol (electronic energies, gas phase; best shapes found; machine-learned potential, ±3 kJ/mol)

C#CCc1ncccn1 < C#C/C=C1/N=CC=CN1 < C#CC=C1N=CCC=N1 < C1=N[C@@]23CC2=C[C@@H]1C=N3 < C=C=CC1C=CN=C=N1
0, 51, 100, 192, 256

---

FCc1ncccn1 < FC=C1N=CCC=N1 ≈ C=C1N=CC(F)C=N1 ≈ F/C=C1\N=CC=CN1 < [C-]#[N+]/C(CF)=N\C=C
0, 113, 113, 113, 208